Isomers, calculated energies in kcal/mol (gas phase, no zero-point energy; best shapes found; machine-learned potential, ±0.6 kcal/mol)

CSCN1CCC1=O < C=NC(=O)CCSC < CSCNCC=C=O < CSCN1CC=C1O
0.0, 5.0, 20.0, 34.7

---

C/C=C/N(C)CC=O < C/C=C/N(C)/C=C/O < C=COC(C)/C=N\C < CC/C=[N+](C)\C=C/[O-]
0.0, 7.3, 9.8, 10.9

---

CC1=N[C@@H]2C(=O)S[C@@H]2[C@H]1Br < CC1N=CC(=O)SC=C1Br < CC(=N/C=C=O)/C(Br)=C\S < CC(/N=C\C=O)=C(\Br)C=S < CC1N=C=C(O)SC=C1Br < C[C@@H]1N(C=C=O)[C@@]1(Br)C=S < CC(N=C=C=O)/C(Br)=C\S
0.0, 21.7, 40.3, 41.5, 57.6, 63.9, 69.4

---

CC1=C[C@@H](C)C[C@@H]1[SiH3] < CC1=C[C@@H](C)C[C@H]1[SiH3] < CC=C=C(C)C(C)[SiH3]
0.0, 0.7, 28.6

---

C=CC(=C)[SiH2]N < C/C([SiH3])=C\C=N < C=C([SiH3])CC=N < C=C=CCN[SiH3] < C=NCC(=C)[SiH3] < C=C([SiH3])C1CN1 < C1N[C@@H]1[C@H]1C[SiH2]1
0.0, 22.4, 26.3, 31.3, 33.7, 40.3, 50.1

---

C=C(CC)C(N)=O < CCC1CNC1=O < CCC(=C=O)CN < NCC1(C=O)CC1 < NCC1=C(O)CC1 < CCC1=C(O)NC1
0.0, 7.9, 25.4, 27.0, 33.1, 39.6

---

CN1CB(O)OC(O)C1 < CN(CC=O)CB(O)O < CN1CB(O)OC1CO < CN(/C=C/O)CB(O)O < C/[N+](=C/CO)CB([O-])O < C/[N+](C=[B-](O)O)=C/CO
0.0, 6.9, 9.5, 15.7, 26.9, 30.6

---

O=C[C@@H]1C[C@H]1P < O[C@H]1C[C@H]2P[C@@H]12 < POC1C=CC1 < C=CO/C=C\P < O[C@H]1C=C[C@H]1P < P[C@@H]1C[C@@H]2O[C@H]12
0.0, 7.8, 10.1, 12.9, 14.4, 25.9

---

C[C@H]1C/C(=C\O)[C@@H](S)[C@@H]1Cl < C/C=C/[C@@H]1S[C@]1(C)[C@H](O)Cl < C=C([C@H](O)Cl)[C@@H](S)/C=C/C < C=C[C@H]1[C@H](S)[C@]1(C)[C@H](O)Cl < C=C[C@@H]1[C@H](S)[C@@]1(C)[C@H](O)Cl
0.0, 12.3, 20.8, 23.8, 25.0

---

C=NC(C=O)(CC)CO < CCC1=NCC1OCO < C=N/C(=C/OCO)CC
0.0, 11.0, 11.6